Calculated relative energies of isomers, eV (electronic energies, gas phase; best shapes found; from a machine-learned potential, ±0.018 eV)

O=C1OCC1C1CCC1 < O=C1[C@H]2C[C@H](C2)[C@@H]1CO < O=C=C(CO)C1CCC1
0.00, 0.04, 0.75

O=C1OCC1S < COC(=O)C=S < O=COCC=S < O=C1SC1CO < O=C=C(S)CO < O=C(S)C1CO1 < OC1=C(S)CO1 < O[C@@]12OC[C@@H]1S2
0.00, 0.16, 0.19, 0.49, 0.61, 0.68, 1.21, 1.39